Calculated reactions, lowest barriers found (electronic energies, gas phase; relative to separate molecules; products apart, ions in contact; closed-shell steps only; machine-learned potential)

Reactant: CC(=O)C#[PH2].O=C1CC=C=N1
Product: CC([O-])=C=P.O=C1CCC#[N+]1
Barrier: 7.2 ± 2.2 kcal/mol
Reaction energy: -46.8 ± 2.1 kcal/mol

Reactant: N#C[C@]12CNC[C@H]1O2
Product: N#CC1CNCC1=O
Barrier: 59.7 ± 2.1 kcal/mol
Reaction energy: -21.8 ± 0.6 kcal/mol

Reactant: N#C[C@]12CNC[C@H]1O2
Product: N#CC1([O-])CC=[NH+]C1
Barrier: 62.3 ± 0.6 kcal/mol
Reaction energy: 22.7 ± 0.6 kcal/mol

Reactant: N#C[C@]12CNC[C@H]1O2
Product: N#C[C-]1CNCC=[O+]1
Barrier: 64.6 ± 2.1 kcal/mol
Reaction energy: 36.5 ± 0.6 kcal/mol

Reactant: N#C[C@]12CNC[C@H]1O2
Product: N#CC1=CNCC1O
Barrier: 64.8 ± 0.6 kcal/mol
Reaction energy: -19.5 ± 0.6 kcal/mol

Reactant: N#C[C@]12CNC[C@H]1O2
Product: C=NCC1[OH+][C-]1C#N
Barrier: 77.7 ± 0.6 kcal/mol
Reaction energy: 71.0 ± 0.6 kcal/mol

Reactant: CC(C)(C)C(Cl)OCSC=O
Product: CC(C)(C)C(Cl)OCOC=S
Barrier: 53.4 ± 0.8 kcal/mol
Reaction energy: 6.6 ± 0.8 kcal/mol

Reactant: CC(C)(C)C(Cl)OCSC=O
Product: CC(OCSC=O)C(C)(C)Cl
Barrier: 62.3 ± 0.8 kcal/mol
Reaction energy: 2.0 ± 0.8 kcal/mol

Reactant: CC(C)(C)C(Cl)OCSC=O
Product: C=O.CC(C)(C)C(Cl)OC=S
Barrier: 85.3 ± 0.8 kcal/mol
Reaction energy: 23.9 ± 0.8 kcal/mol

Reactant: C=NC1=NC1.N#COCBr
Product: BrCOC1=NCN=C2CN21
Barrier: 13.6 ± 0.7 kcal/mol
Reaction energy: -38.6 ± 0.7 kcal/mol

Reactant: C=NC1=NC1.N#COCBr
Product: C=NC1=CN1C(=N)OCBr
Barrier: 32.0 ± 0.7 kcal/mol
Reaction energy: 4.3 ± 0.7 kcal/mol

Reactant: C=NC1=NC1.N#COCBr
Product: N#COCN1C/C1=N/CBr
Barrier: 34.5 ± 0.8 kcal/mol
Reaction energy: -28.4 ± 0.7 kcal/mol

Reactant: C=NC1=NC1.N#COCBr
Product: N#COC(Br)C/N=C1/CN1
Barrier: 49.3 ± 0.7 kcal/mol
Reaction energy: -29.0 ± 0.7 kcal/mol

Reactant: C/C(O)=C(/C)C(C)P
Product: C=C(O)/C(C)=C/C.P
Barrier: 54.2 ± 0.6 kcal/mol
Reaction energy: 20.6 ± 0.6 kcal/mol

Reactant: C/C(O)=C(/C)C(C)P
Product: C[C@H]1P[C@]1(C)[C@H](C)O
Barrier: 59.2 ± 2.1 kcal/mol
Reaction energy: -2.9 ± 0.6 kcal/mol

Reactant: C/C(O)=C(/C)C(C)P
Product: CC(=O)[C@H](C)[C@@H](C)P
Barrier: 61.5 ± 0.6 kcal/mol
Reaction energy: -10.3 ± 0.6 kcal/mol

Reactant: C/C(O)=C(/C)C(C)P
Product: C=C=C(C)C(C)P.O
Barrier: 81.3 ± 0.6 kcal/mol
Reaction energy: 27.3 ± 0.6 kcal/mol

Reactant: CN(C(=O)C=O)C1CO1
Product: CN(CC=O)C(=O)C=O
Barrier: 45.8 ± 0.6 kcal/mol
Reaction energy: -19.9 ± 0.6 kcal/mol

Reactant: CN(C(=O)C=O)C1CO1
Product: CN1C(=O)[C@H](O)[O+]2[CH-][C@H]12
Barrier: 53.3 ± 0.7 kcal/mol
Reaction energy: 50.5 ± 0.6 kcal/mol

Reactant: CN(C(=O)C=O)C1CO1
Product: CN([C]O)C1CO1.[C-]#[O+]
Barrier: 56.3 ± 0.6 kcal/mol
Reaction energy: 33.4 ± 0.6 kcal/mol

Reactant: CN(C(=O)C=O)C1CO1
Product: CC(=O)N(C)C(=O)C=O
Barrier: 59.8 ± 2.1 kcal/mol
Reaction energy: -36.0 ± 0.6 kcal/mol

Reactant: CN(C(=O)C=O)C1CO1
Product: CN(C(=O)C=O)C1[CH-][OH+]1
Barrier: 75.2 ± 0.6 kcal/mol
Reaction energy: 64.4 ± 0.7 kcal/mol

Reactant: CN(C(=O)C=O)C1CO1
Product: COC/C=N\C(=O)C=O
Barrier: 81.3 ± 0.7 kcal/mol
Reaction energy: 0.9 ± 0.6 kcal/mol

Reactant: CN(C(=O)C=O)C1CO1
Product: C=NC1CO1.O=CC=O
Barrier: 86.0 ± 0.6 kcal/mol
Reaction energy: 36.8 ± 0.6 kcal/mol

Reactant: C=CC(=C=C(C)C)OC
Product: COC1=CCC1=C(C)C
Barrier: 37.4 ± 0.4 kcal/mol
Reaction energy: -7.6 ± 0.4 kcal/mol

Reactant: C=CC(=C=C(C)C)OC
Product: C=CC#CC(C)C.C=O
Barrier: 53.0 ± 0.4 kcal/mol
Reaction energy: 14.7 ± 0.4 kcal/mol

Reactant: C=CC(=C=C(C)C)OC
Product: C=C(C)C1=C(OC)C1C
Barrier: 58.5 ± 0.5 kcal/mol
Reaction energy: 17.8 ± 0.4 kcal/mol

Reactant: C=CC(=C=C(C)C)OC
Product: C=C/C(=C\C(=C)C)OC
Barrier: 66.7 ± 0.4 kcal/mol
Reaction energy: -11.2 ± 0.4 kcal/mol

Reactant: C=CC(=C=C(C)C)OC
Product: C=CC(=O)C(C)=C(C)C
Barrier: 66.7 ± 0.4 kcal/mol
Reaction energy: -30.6 ± 0.4 kcal/mol

Reactant: C=CC(=C=C(C)C)OC
Product: C/C=C1\OCC1=C(C)C
Barrier: 68.2 ± 2.0 kcal/mol
Reaction energy: -13.9 ± 0.4 kcal/mol

Reactant: C=CC(=C=C(C)C)OC
Product: CC#C/C(=C\CC)OC
Barrier: 77.3 ± 0.4 kcal/mol
Reaction energy: 1.9 ± 0.4 kcal/mol

Reactant: CC1=CC[C@](N)(Cl)[C@@H]1N
Product: CC1=CCC(=[NH2+])C1N.[Cl-]
Barrier: 23.4 ± 0.6 kcal/mol
Reaction energy: 6.3 ± 0.6 kcal/mol

Reactant: CC1=CC[C@](N)(Cl)[C@@H]1N
Product: C/C(C=N)=C/CC(N)Cl
Barrier: 98.6 ± 0.6 kcal/mol
Reaction energy: 14.2 ± 0.6 kcal/mol